Computed reactions and their energies (electronic energies, gas phase; products apart; closed-shell steps only; ±1.8 kJ/mol)

From CCCO/C(N)=N\[SiH2][SiH3]
* CCCO[SiH2][SiH3].N#CN, reaction energy 50 kJ/mol

---

From N#CSC(N)(F)CCl
* N=C(F)CCl.N=C=S, reaction energy 38 kJ/mol
* N#CSCC(N)(F)Cl, reaction energy -5 kJ/mol
* F.N#CSC(=N)CCl, reaction energy 54 kJ/mol  (loss of hydrogen fluoride)

---

From CC(C)C(=C=C=O)CCO
* C=C(C=C=O)C(C)C.C=O, reaction energy 31 kJ/mol  (loss of formaldehyde)
* CC(C)C1(C=C=O)CCO1, reaction energy -16 kJ/mol
* C=CO.CC(C)C#CC=O, reaction energy 105 kJ/mol
* C=CC(=C=C=O)C(C)C.O, reaction energy 43 kJ/mol  (loss of water)
* CC(C)/C(C#CO)=C/CO, reaction energy 76 kJ/mol  ([1,5] hydrogen shift)
* C=O.CC(=C=C=O)C(C)C, reaction energy 81 kJ/mol  (loss of formaldehyde)

---

From CC(C)[C@H](C)[C@@](C)(S)N(C)N
* C.CC(C)C(C)C(=S)N(C)N, reaction energy -11 kJ/mol  (loss of methane)